Calculated reactions, lowest barriers found (electronic energies, gas phase; products apart; closed-shell steps only; from a machine-learned potential)

product, barrier, reaction energy (kcal/mol)

Reactions of COCC(=S)NC(C)=S
COCC(=S)/N=C(\C)S	38.5 ± 0.7	12.7 ± 0.6
COC/C(S)=N\C(C)=S	39.4 ± 0.7	12.2 ± 0.6
C=C(S)NC(=S)COC	60.1 ± 0.7	10.9 ± 0.6
C.COCC(=S)N=C=S	95.0 ± 0.6	18.1 ± 0.6


Reactions of CB1C=NNC=C1F
C[b-]1c[nH+]ncc1F	58.8 ± 0.6	0.5 ± 0.6
C[B-]1=C(F)CN=[N+]=C1	69.6 ± 0.6	55.0 ± 0.6
C/[B-](C#[NH+])=C(\F)C=N	77.9 ± 0.6	31.0 ± 0.6
CB1C#CNN=C1.F	81.4 ± 0.6	60.1 ± 0.6
CB(F)c1cn[nH]c1	93.3 ± 0.6	-52.1 ± 0.6
C[B-]1=C=[NH+]NC=C1F	94.3 ± 0.6	58.0 ± 0.6


Reactions of CC1(N=C=C=O)N=NCN1
CC1=NN(C(=O)C#N)CN1	8.9 ± 0.7	-61.5 ± 0.7
C=[NH+]/C(C)=N\C#C[O-].N#N	10.7 ± 0.7	-22.2 ± 0.7
CC1(NC#C[O-])N=NC=[NH+]1	50.0 ± 2.2	13.8 ± 2.1


Reactions of CSNCBr
Br.C=NSC	29.9 ± 0.4	17.9 ± 0.4